Easiest calculated reactions found for C#CC(F)(F)F, by partner (electronic energies, gas phase; relative to the pair in contact; products in contact; ±3 kJ/mol)

cyanomethanide: CC#N.[C-]#CC(F)(F)F, barrier 5 kJ/mol, ΔE -63 kJ/mol
acetaldehyde enolate: C=CO.[C-]#CC(F)(F)F, barrier 9 kJ/mol, ΔE -3 kJ/mol
acetate: CC(=O)O.[C-]#CC(F)(F)F, barrier 11 kJ/mol, ΔE 8 kJ/mol
methanethiolate: CS.[C-]#CC(F)(F)F, barrier 30 kJ/mol, ΔE 28 kJ/mol
methoxymethyl cation: C=[O+]CC(=C)C(F)(F)F, barrier 68 kJ/mol, ΔE -140 kJ/mol
nitronium: O=CC(=[N+]=O)C(F)(F)F, barrier 148 kJ/mol, ΔE -184 kJ/mol